Calculated reactions, lowest barriers found (electronic energies, gas phase; relative to separate molecules; products apart, ions in contact; from a machine-learned potential, ±0.03 eV)

product, barrier, reaction energy (eV)

Start: C=C(OC#N)SNC
C=N.CC(=S)OC#N	1.61	+0.11
C#CSNC.N=C=O	1.79	+0.22

* * *

Start: CC(Cl)[N+](=O)[O-].[CH2-][S+](C)C
CC(Cl)=[N+]([O-])[O-].C[S+](C)C	0.25	-0.70

* * *

Start: CC#CC(C)(NC)SC
C=S.CC=C=C(C)NC	1.71	+1.07
CC#C/C(C)=N/C.CS	1.80	+0.70
C=C=C=C(C)NC.CS	2.22	+1.08
C=C=[C-]C(C)([NH2+]C)SC	2.64	+2.31